Computed reactions and barriers (gas phase, no zero-point energy; reactants and products apart; closed-shell steps only; machine-learned potential)

CP(C)C(O[CH2:3]/C=[CH:4]/CF)[CH:2]=[CH2:1] → CP(C)[C@@H]1O[CH:3]=C[C@H:4](CF)[C@@H:2]1[CH3:1] (rearrangement): broken C3–H5; formed C1–H5, C2–C4; Ea = 49.5 ± 0.8 kcal/mol, ΔE -27.3 ± 0.8 kcal/mol

ClC1=N[C@H:1]2[O:2][C@H:3]2[O:4]1 → ClC(/N=[CH:1]\[CH:3]=[O:2])=[O:4] (rearrangement): broken C1–O2, C3–O4; Ea = 17.1 ± 0.5 kcal/mol, ΔE -16.3 ± 0.5 kcal/mol

C[C:1]1([NH2:2])CC[N:3]1S → C[C:1](CC[NH:3]S)=[NH:2] (rearrangement): broken C1–N3, N2–H4; formed N3–H4; Ea = 47.0 ± 0.5 kcal/mol, ΔE -6.8 ± 0.5 kcal/mol

N[C:2]1([CH3:1])CC[N:3]1S → N[C:2](CC[NH:3]S)=[CH2:1] (rearrangement): broken C1–H4, C2–N3; formed N3–H4; Ea = 49.5 ± 0.5 kcal/mol, ΔE -1.5 ± 0.5 kcal/mol

C[C:1]1([NH2:2])N(S)C[CH2:3]1 → C[C:1]1=[CH:3]CN1S.[NH3:2] (loss of ammonia): broken C1–N2, C3–H4; formed N2–H4; Ea = 76.5 ± 0.5 kcal/mol, ΔE 26.5 ± 0.5 kcal/mol

ClCC[O:4][CH3:3].Cl[C:1]1=[CH:2]SC1 → ClCC[O:4][C@@H:2]1SC[C@:1]1(Cl)[CH3:3] (two become one): broken C3–O4; formed C1–C3, C2–O4; Ea = 73.1 ± 0.7 kcal/mol, ΔE -35.0 ± 0.7 kcal/mol

CP(C)[CH:2](C=[CH2:1])[O:3][CH2:4]/C=C/F → CP(C)/[CH:2]=C/[CH3:1].F/C=C/[CH:4]=[O:3] (fragmentation): broken C2–O3, C4–H5; formed C1–H5; Ea = 42.0 ± 0.8 kcal/mol, ΔE -2.4 ± 0.8 kcal/mol

C=C[CH:1](P(C)C)[O:2][CH2:3]/C=[CH:4]/F → C=C[C:1](P(C)C)=[O:2].F[CH2:4]C=[CH2:3] (fragmentation): broken C1–H5, O2–C3; formed C4–H5; Ea = 44.7 ± 0.8 kcal/mol, ΔE 1.6 ± 0.8 kcal/mol

CC1C(=O)CC[CH:1]=[C:2]1C[SH:3] → C[C@H]1C(=O)CC[CH2:1][C@:2]12C[S:3]2 (rearrangement): broken S3–H4; formed C1–H4, C2–S3; Ea = 54.3 ± 0.7 kcal/mol, ΔE -2.9 ± 0.7 kcal/mol

CC1C(=O)CC[CH:1]=[C:2]1C[SH:3] → C[C@H]1C(=O)CC[C@@H:1]2[C@@H:2]1C[S:3]2 (rearrangement): broken S3–H4; formed C1–S3, C2–H4; Ea = 59.9 ± 2.1 kcal/mol, ΔE 4.3 ± 0.7 kcal/mol

CC1C(CS)=C[CH2:3][CH2:2][C:1]1=O → CC(/C(=C\[CH:3]=[CH2:2])CS)[CH:1]=O (rearrangement): broken C1–C2, C3–H4; formed C1–H4; Ea = 81.6 ± 0.7 kcal/mol, ΔE 25.7 ± 0.7 kcal/mol

O=[C:3]1CCC=C(CS)[CH:2]1[CH3:1] → O=[CH:3]CC/C=C(/CS)[CH:2]=[CH2:1] (rearrangement): broken C1–H4, C2–C3; formed C3–H4; Ea = 86.0 ± 0.7 kcal/mol, ΔE 26.6 ± 0.7 kcal/mol

F[C@@H]1[C@@H]2OCN1C[NH:3][C@H:2]2[F:1] → F[C@@H]1[C@@H]2OCN1C[N:3]=[CH:2]2.[FH:1] (loss of hydrogen fluoride): broken F1–C2, N3–H4; formed F1–H4; Ea = 44.1 ± 0.7 kcal/mol, ΔE 10.2 ± 0.7 kcal/mol

F[C@@H]1[C@@H]2OC[N:3]1[CH2:2][NH:1][C@H]2F → F[C@@H]1[C@@H]([C@H](F)[N:1]=[CH2:2])OC[NH:3]1 (rearrangement): broken N1–H4, C2–N3; formed N3–H4; Ea = 70.1 ± 0.7 kcal/mol, ΔE 4.9 ± 0.7 kcal/mol

C[C:1](O[PH2:3])=[O:2] → C[C:1]1([OH:2])O[PH:3]1 (rearrangement): broken P3–H4; formed C1–P3, O2–H4; Ea = 56.4 ± 0.4 kcal/mol, ΔE 25.3 ± 0.3 kcal/mol

O=[C:2]([CH3:1])[O:3]P → O=[C:2]=[CH2:1].P[OH:3] (loss of ketene): broken C1–H4, C2–O3; formed O3–H4; Ea = 71.3 ± 0.4 kcal/mol, ΔE 37.0 ± 0.4 kcal/mol

POC([CH3:1])=[O:2] → POC(=[CH2:1])[OH:2] ([1,3] hydrogen shift): broken C1–H3; formed O2–H3; Ea = 75.8 ± 0.3 kcal/mol, ΔE 26.8 ± 0.3 kcal/mol

C[C:1](=[O:2])[O:3][PH2:4] → C[C:1][OH:2].[O:3]=[PH:4] (fragmentation): broken C1–O3, P4–H5; formed O2–H5; Ea = 95.9 ± 0.4 kcal/mol, ΔE 85.6 ± 0.4 kcal/mol